Calculated reactions, lowest barriers found (electronic energies, gas phase; products apart; machine-learned potential)

Start: C=CCOC/C=C/S(C)=O
- C=CC=O.C=CCS(C)=O: energy change 0 ± 3 kJ/mol, activation energy 198 ± 3 kJ/mol
- C=CCOC/C=[C-]/[S+](C)O: energy change 162 ± 3 kJ/mol, activation energy 211 ± 3 kJ/mol
- C=CCOC/C=C/[S+]([CH2-])O: energy change 126 ± 3 kJ/mol, activation energy 214 ± 3 kJ/mol

Start: C=CCOC/C=C\C(C)C
- C=CC.CC(C)/C=C\C=O: energy change -7 ± 2 kJ/mol, activation energy 189 ± 2 kJ/mol

Start: C=CC(OC/C=C/Br)OC(F)(F)F
- FC/C=C/OC/C=C/Br.O=C(F)F: energy change 60 ± 4 kJ/mol, activation energy 183 ± 4 kJ/mol
- C/C=C/OC(F)(F)F.O=C/C=C/Br: energy change 20 ± 4 kJ/mol, activation energy 193 ± 4 kJ/mol
- C/C=C\OC(F)(F)F.O=C/C=C/Br: energy change 17 ± 4 kJ/mol, activation energy 200 ± 4 kJ/mol
- C=C=COC/C=C/Br.OC(F)(F)F: energy change 124 ± 4 kJ/mol, activation energy 220 ± 4 kJ/mol
- FC(F)(F)OC1CC/C(=C\Br)CO1: energy change -102 ± 4 kJ/mol, activation energy 433 ± 4 kJ/mol

Start: C=CCOC(C=C)[N+](=O)[O-]
- C=CCO/C=C/CON=O: energy change -1 ± 3 kJ/mol, activation energy 137 ± 3 kJ/mol
- C=C[C@@H]1OC[C@@H]2CON1O2: energy change -18 ± 3 kJ/mol, activation energy 138 ± 3 kJ/mol
- C=C[C@@H]1OC[C@H]2CON1O2: energy change -15 ± 3 kJ/mol, activation energy 157 ± 3 kJ/mol
- C=CCOC(C=C)ON=O: energy change -6 ± 3 kJ/mol, activation energy 187 ± 3 kJ/mol
- C=C=COCC=C.O=NO: energy change 128 ± 3 kJ/mol, activation energy 222 ± 3 kJ/mol
- C=CCO/C(C=C)=[N+](\[O-])O: energy change 33 ± 3 kJ/mol, activation energy 266 ± 3 kJ/mol

Start: C#CC(C=C)OC/C=C/C(C)=O
- C=C=CC=C.CC(=O)/C=C/C=O: energy change -16 ± 2 kJ/mol, activation energy 178 ± 2 kJ/mol
- C#C/C=C\C.CC(=O)/C=C/C=O: energy change -18 ± 2 kJ/mol, activation energy 178 ± 2 kJ/mol
- C#CC(C=C)OC/C=C/C(=C)O: energy change 45 ± 2 kJ/mol, activation energy 282 ± 2 kJ/mol

Start: C=CCOC/C=C\C1CO1
- C=CCO/C=C/C=C\CO: energy change -80 ± 2 kJ/mol, activation energy 197 ± 9 kJ/mol
- C=CC=O.C=CCC1CO1: energy change -2 ± 2 kJ/mol, activation energy 201 ± 2 kJ/mol
- C1=COCC[C@@H]([C@@H]2CO2)C1: energy change -100 ± 2 kJ/mol, activation energy 217 ± 2 kJ/mol
- C=CCOCC/C=C\C=O: energy change -108 ± 2 kJ/mol, activation energy 228 ± 9 kJ/mol
- C=CCOC/C=C\C(C)=O: energy change -127 ± 2 kJ/mol, activation energy 279 ± 9 kJ/mol
- C=CCOCC=C=CCO: energy change -3 ± 2 kJ/mol, activation energy 308 ± 2 kJ/mol
- C[C@@H]1CO[C@H]1/C=C\[C@H]1CO1: energy change -19 ± 2 kJ/mol, activation energy 357 ± 2 kJ/mol

Start: C=CC(OC/C=C\C(F)(F)F)C(F)F
- C=CC(=O)C(F)F.C=CCC(F)(F)F: energy change -8 ± 4 kJ/mol, activation energy 190 ± 4 kJ/mol
- C=C/C(=C\F)OC/C=C\C(F)(F)F.F: energy change 65 ± 4 kJ/mol, activation energy 303 ± 4 kJ/mol
- C=C=CC(F)(F)F.C=CC(O)C(F)F: energy change 91 ± 4 kJ/mol, activation energy 312 ± 4 kJ/mol
- C=C=CC(F)F.OC/C=C\C(F)(F)F: energy change 107 ± 4 kJ/mol, activation energy 358 ± 4 kJ/mol

Start: C=CC([SiH3])OC/C=C/C(C)C
- C/C=C/[SiH3].CC(C)/C=C/C=O: energy change -26 ± 3 kJ/mol, activation energy 178 ± 3 kJ/mol
- C=CC[SiH2]OC/C=C/C(C)C: energy change -178 ± 3 kJ/mol, activation energy 228 ± 3 kJ/mol